Lowest calculated barriers found (gas phase, electronic energies; reactants and products apart; ±3 kJ/mol)

C=[N+](C)[O-].CSC(=O)CO
* CSCN(C)OC(=O)CO, barrier 85 kJ/mol, energy change -85 kJ/mol
* CSC(=O)COCN(C)O, barrier 91 kJ/mol, energy change -52 kJ/mol
* CS/C(=C\O)OCN(C)O, barrier 147 kJ/mol, energy change 21 kJ/mol
* C=NC.CS(=O)C(=O)CO, barrier 181 kJ/mol, energy change -27 kJ/mol
* CON(C)CSC(=O)CO, barrier 267 kJ/mol, energy change -36 kJ/mol

---

CSC(C)=O.Cl
* CSC(C)(O)Cl, barrier 97 kJ/mol, energy change 8 kJ/mol
* C.CSC(=O)Cl, barrier 283 kJ/mol, energy change 9 kJ/mol